[1,3] hydrogen shift, calculated reaction energy and barrier (electronic energies, gas phase; closed-shell steps only; machine-learned potential)

reaction energy, barrier in kcal/mol
- CC(=S)COC(=S)N1CO1 → C/C(S)=C\OC(=S)N1CO1: +2.5 ± 0.7, 63.1 ± 0.7
- CC(=O)CCC(C)=O → CC(=O)C/C=C(\C)O: +13.8 ± 0.3, 71.7 ± 0.3
- N=C=C1OCN[C@@H](S)[C@@H]1O → N=C=C1OC[NH2+][C@@H]([S-])[C@@H]1O: +18.9 ± 0.7, 35.4 ± 0.7
- CC[C@@]1(C)C[C@]1(N)[C@H](Cl)Br → CC[C@@]1(C)C[C@]1([NH3+])[C-](Cl)Br: +61.8 ± 0.7, 64.6 ± 0.7
- N#CCC(=O)CC=O → N#CC/C(O)=C/C=O: -4.3 ± 0.6, 62.9 ± 0.6
- COC(=O)CC(C)=O → C=C(O)CC(=O)OC: +8.7 ± 0.3, 69.9 ± 0.3
- COC(=O)CC(=O)CF → COC(=O)/C=C(/O)CF: +3.4 ± 0.6, 63.0 ± 0.6
- CPCC(=O)C(=O)CN → CPCC(=O)/C(O)=C\N: 0.0 ± 0.6, 76.6 ± 0.6
- O=C(O)CC(=O)CCl → O=C(O)C/C(O)=C\Cl: +8.0 ± 0.6, 67.7 ± 0.6
- CP(C)(=O)CC(=O)CC(F)(F)F → CP(C)(=O)C/C(O)=C\C(F)(F)F: +13.0 ± 0.8, 68.6 ± 0.8
- CC(=O)CC(=O)CS → C=C(O)CC(=O)CS: +10.6 ± 0.6, 70.7 ± 0.6
- CCC(S)(CBr)NN → CCC([S-])(CBr)[NH2+]N: +17.5 ± 0.6, 34.2 ± 0.6
- CS[C@@H]1N=C(C)[Si@@](C)(S)N1 → C=C1N[C@@H](SC)N[Si@]1(C)S: +7.3 ± 0.7, 73.2 ± 0.7
- CP(C)(=O)CC(=O)C[N+](=O)[O-] → CP(C)(=O)CC(=O)/C=[N+](/[O-])O: +4.5 ± 0.8, 58.0 ± 0.8
- CC(=O)OCC(=O)CBr → C=C(O)OCC(=O)CBr: +28.1 ± 0.6, 76.1 ± 0.6